Substitution at oxygen: 5 computed examples (gas phase, electronic energies; reactants and products apart; closed-shell steps only)

reaction energy in kcal/mol
C/C=C/C(=O)OC.C=[O+][O-]>>C/C=C/C(=O)[O+](C)[O-].C=O  17.1 ± 0.4
C#[N+][O-].COC(=O)/C=C/P(C)C>>C#N.COC(=O)/C=C/P(C)(C)=O  -83.6 ± 0.8
C#[N+][O-].COC(=O)/C=C/C(F)F>>C#N.C[O+]([O-])C(=O)/C=C/C(F)F  58.1 ± 0.8
C#[N+][O-].COC(=O)/C=C/OC(F)(F)F>>C#N.C[O+]([O-])C(=O)/C=C/OC(F)(F)F  58.7 ± 1.0
C=[N+](C)[O-].COC(=O)/C=C/O>>C=NC.C[O+]([O-])C(=O)/C=C/O  75.7 ± 0.8